Partners for CC(C)CF: lowest calculated barriers found (gas phase, no zero-point energy; reactants and products apart; closed-shell steps only)

- ozone → CC(C)(CF)OOO (barrier 23 ± 2 kcal/mol, reaction energy -48 ± 1 kcal/mol)
- methylborane → CBC(F)C(C)C.[H][H] (barrier 24 ± 1 kcal/mol, reaction energy 3 ± 1 kcal/mol)
- hydrogen chloride → CC(C)CCl.F (barrier 48 ± 1 kcal/mol, reaction energy -6 ± 1 kcal/mol)
- 1-methoxybutadiene → C/C=C\C(OC)C(C)(C)CF (barrier 53 ± 2 kcal/mol, reaction energy -18 ± 1 kcal/mol)
- dimethylamine → CC(C)CN(C)C.F (barrier 60 ± 1 kcal/mol, reaction energy -7 ± 1 kcal/mol)
- hydrazine → CC(C)CNN.F (barrier 62 ± 1 kcal/mol, reaction energy -7 ± 1 kcal/mol)
- water → CC(C)CO.F (barrier 63 ± 1 kcal/mol, reaction energy 2 ± 1 kcal/mol)
- silane → CC(C)C.F[SiH3] (barrier 65 ± 1 kcal/mol, reaction energy -50 ± 1 kcal/mol)
- hydrogen cyanide → CC(C)C/N=C\F (barrier 74 ± 1 kcal/mol, reaction energy -10 ± 1 kcal/mol)